[R]CCOS(C)(=O)=O ([1,3] hydrogen shift): calculated barriers against R (gas phase, electronic energies; closed-shell steps only; lowest routes found; from a machine-learned potential, ±0.7 kcal/mol)

R = 2-thienyl: CS(=O)(=O)OCCc1cccs1 → C=S(=O)(O)OCCc1cccs1

barrier, kcal/mol
C[Si](C)(C)CCOS(C)(=O)=O → C=S(=O)(O)OCC[Si](C)(C)C: 68.0
CS(=O)(=O)OCCC1CC1 → C=S(=O)(O)OCCC1CC1: 68.2
CS(=O)(=O)OCCc1cccs1 → C=S(=O)(O)OCCc1cccs1: 68.6
CS(=O)(=O)OCCBr → C=S(=O)(O)OCCBr: 68.9
CC(C)(C)CCOS(C)(=O)=O → C=S(=O)(O)OCCC(C)(C)C: 69.1
CS(=O)(=O)OCCC1CO1 → C=S(=O)(O)OCCC1CO1: 69.1
CS(=O)(=O)OCCOC(F)(F)F → C=S(=O)(O)OCCOC(F)(F)F: 69.3
CSCCOS(C)(=O)=O → C=S(=O)(O)OCCSC: 69.4
CC(=O)NCCOS(C)(=O)=O → C=S(=O)(O)OCCNC(C)=O: 70.0
CS(=O)(=O)OCCC(F)F → C=S(=O)(O)OCCC(F)F: 70.5
COCCCOS(C)(=O)=O → C=S(=O)(O)OCCCOC: 70.9
CS(=O)(=O)OCCCC#N → C=S(=O)(O)OCCCC#N: 73.1